Computed reactions and their energies (gas phase, no zero-point energy; products apart; closed-shell steps only; ±3 kJ/mol)

Start: CPN(C)C(CO)CCl
1. C=C(CO)N(C)PC.Cl; ΔE = +47 kJ/mol  (loss of hydrogen chloride)
2. C=C(CCl)N(C)PC.O; ΔE = +22 kJ/mol  (loss of water)
3. C[N+]([CH-]CCCl)=[PH](C)O; ΔE = +158 kJ/mol
4. C=O.CPN(C)CCCl; ΔE = +81 kJ/mol  (loss of formaldehyde)
Start: C=C[C@@H]1C=N[C@H](C)[C@@H]1P
1. C/C=C/C=N\C(C)C=P; ΔE = +56 kJ/mol
2. C=CC/C=N\C(C)C=P; ΔE = +87 kJ/mol
3. C=C/C=C\N1[C@H](C)[C@@H]1P; ΔE = +125 kJ/mol  ([1,3] shift of a group)
Start: CP1N(S)CC1(F)C#N
1. C[PH]12SN1CC2(F)C#N; ΔE = +96 kJ/mol
2. C=PN(S)CC(F)=C=N; ΔE = +143 kJ/mol
3. C/P=N\S.C=C(F)C#N; ΔE = +84 kJ/mol  (retro-[2+2] cycloaddition)
4. CP1N2CC1(F)C(=N)S2; ΔE = +20 kJ/mol
Start: COC(=C=C=O)C(N)=O
1. CC(=C=O)C(=O)C(N)=O; ΔE = -148 kJ/mol  ([1,3] shift of a group)
2. COC(=C=C=O)C(=N)O; ΔE = +79 kJ/mol  ([1,3] hydrogen shift)
3. C=O.NC(=O)C#CC=O; ΔE = +132 kJ/mol  (loss of formaldehyde)
4. COC#CC=O.N=C=O; ΔE = +158 kJ/mol  (loss of isocyanic acid)